Lowest calculated barriers found (gas phase, no zero-point energy; relative to separate molecules; products apart, ions in contact)

Reactions of CC/C(O)=N\C#CO

| product | reaction energy (eV) | barrier (eV) |
|---|---|---|
| CCC(=O)NC#CO | -0.31 ± 0.02 | 1.47 ± 0.02 |
| C[C@@H]1[C@H](O)N1C#CO | +1.38 ± 0.02 | 3.41 ± 0.09 |
| OC1=C=NC(O)CC1 | +0.37 ± 0.02 | 3.94 ± 0.09 |

---

Reactions of CC/C=C/C=O.[CH2-][S+](C)C

| product | reaction energy (eV) | barrier (eV) |
|---|---|---|
| C/C=C/C=C/[O-].C[S+](C)C | -0.29 ± 0.03 | 0.87 ± 0.03 |
| [CH2-][S+](C)CC(/C=C\O)CC | -0.47 ± 0.03 | 2.13 ± 0.03 |

---

Reactions of C=CCC(N)(N=S)C1CC1

| product | reaction energy (eV) | barrier (eV) |
|---|---|---|
| C=CCS/N=C(/N)C1CC1 | -1.06 ± 0.09 | 0.94 ± 0.09 |
| C1=CC1.C=CC/C(N)=N/S | +1.13 ± 0.09 | 1.96 ± 0.09 |
| C=CCC([NH3+])(N=S)[C-]1CC1 | +2.10 ± 0.09 | 3.00 ± 0.09 |